Partners for C=C=CC(F)F: lowest calculated barriers found (electronic energies, gas phase; relative to separate molecules; closed-shell steps only; machine-learned potential, ±0.7 kcal/mol)

pyridine: FC(F)/C=C1\C[C@H]2C=C[C@@H]1C=N2, barrier 28.6 kcal/mol, ΔE -18.1 kcal/mol
hydrogen sulfide: C/C(S)=C/C(F)F, barrier 48.2 kcal/mol, ΔE -34.9 kcal/mol
furan: FC(F)/C=C1/C[C@H]2C=C[C@@H]1O2, barrier 23.8 kcal/mol, ΔE -23.1 kcal/mol
formic acid: C=C(CC(F)F)OC=O, barrier 32.7 kcal/mol, ΔE -26.9 kcal/mol
trimethylphosphine: CP(C)C[C@H]1C[C@@H]1C(F)F, barrier 74.7 kcal/mol, ΔE -30.4 kcal/mol
hydrogen peroxide: C=CC(OO)C(F)F, barrier 48.2 kcal/mol, ΔE -27.8 kcal/mol